Calculated reactions, lowest barriers found (electronic energies, gas phase; products apart; closed-shell steps only; machine-learned potential)

reaction, barrier, reaction energy (kJ/mol)
COC(CO)N(C)O -> C=NC(CO)OC.O | 258 ± 2 | -93 ± 2
COC(CO)N(C)O -> C=C(OC)N(C)O.O | 326 ± 2 | 40 ± 2
COC(CO)N(C)O -> CO/C(C)=[N+](/C)[O-].O | 350 ± 2 | 44 ± 2
COC(CO)N(C)O -> C=O.COCN(C)O | 435 ± 2 | 95 ± 2
COC(CO)N(C)O -> CN=O.COCCO | 467 ± 2 | 110 ± 2
O=C1CO[Si@@H]2C[C@H]12 -> O=C1CC[Si-]=[O+]C1 | 91 ± 2 | -13 ± 2
O=C1CO[Si@@H]2C[C@H]12 -> OC1=CO[Si@@H]2C[C@H]12 | 281 ± 2 | 61 ± 2
O=C1CO[Si@@H]2C[C@H]12 -> OC1=CC[Si-]=[O+]C1 | 332 ± 2 | 18 ± 2
O=C1CO[Si@@H]2C[C@H]12 -> O=CCO[SiH]1C=C1 | 350 ± 2 | 95 ± 2
CC1SC(=S)N1O -> C/C=[N+](/O)C(=S)[S-] | 141 ± 2 | 51 ± 2
CC1SC(=S)N1O -> CC=S.ON=C=S | 220 ± 2 | 126 ± 2
CC1SC(=S)N1O -> CC1SC(=S)[NH+]1[O-] | 241 ± 2 | 132 ± 2
C[C@@H]1O[C@@H](F)/C1=C\N -> CC1OC=C1C=N.F | 122 ± 2 | 68 ± 2
C[C@@H]1O[C@@H](F)/C1=C\N -> C/C=C(\C=N)C=O.F | 157 ± 2 | -19 ± 2
C[C@@H]1O[C@@H](F)/C1=C\N -> C/C=C(/C=N)C=O.F | 164 ± 3 | -16 ± 2
CC#CC=C=N -> CC=C=CC#N | 243 ± 2 | -94 ± 2
CC#CC=C=N -> C=C=C=C[C]N | 255 ± 2 | 153 ± 2
CC#CC=C=N -> CC#CC1C=N1 | 262 ± 2 | 81 ± 2
C/[O+]=C/CO -> COCC=[OH+] | 79 ± 1 | -8 ± 1
C/[O+]=C/CO -> C[OH+]C1CO1 | 189 ± 1 | 98 ± 1
C/[O+]=C/CO -> [OH2+]CC1CO1 | 209 ± 1 | 94 ± 1
C/[O+]=C/CO -> CO[C]C[OH2+] | 216 ± 1 | 201 ± 1
C/[O+]=C/CO -> CO/C=C/[OH2+] | 228 ± 1 | 77 ± 1
C/[O+]=C/CO -> C[OH+]/C=C\O | 467 ± 1 | 26 ± 1
C#C[C@@H](OC)[C@H](C)CC=C -> C=C=CC(C)CC=C.C=O | 199 ± 2 | 36 ± 2
C#C[C@@H](OC)[C@H](C)CC=C -> C=C=COC.C=CCC=C | 271 ± 2 | 104 ± 2
CC(C)(F)[C@@H]1C[C@@H]1F -> C=C(C)[C@@H]1C[C@@H]1F.F | 243 ± 2 | 69 ± 2
CC(C)(F)[C@@H]1C[C@@H]1F -> CC(C)=C1CC1F.F | 265 ± 2 | 102 ± 2
CC(C)(F)[C@@H]1C[C@@H]1F -> C/C(F)=C/C(C)(C)F | 292 ± 2 | -57 ± 2
CC(C)(F)[C@@H]1C[C@@H]1F -> C=C(CF)C(C)(C)F | 306 ± 2 | -34 ± 2
CC(C)(F)[C@@H]1C[C@@H]1F -> CC(C)(F)C1C=C1.F | 335 ± 2 | 143 ± 2